Computed reactions, easiest found (gas phase, no zero-point energy; relative to separate molecules; ±0.6 kcal/mol)

reaction, barrier, reaction energy (kcal/mol)
C#CCC(=O)OC(C)=O.C=C/C=C/OC -> COC1C=CCC=C1CC(=O)OC(C)=O | 23.7 | -57.2
C=C/C=C/OC.CCC(=O)OC(C)=O -> C=CCC(OC)OC(=C)OC(=O)CC | 42.8 | 5.2
C=C/C=C/OC.CCC(=O)OC(C)=O -> CCC(O)(CC=C=COC)OC(C)=O | 50.6 | 6.6
C=CC(=C)OC.CC(=O)OC(=O)CCF -> C=C(OC(=O)CCF)OC(C)C(=C)OC | 43.1 | 5.5